Easiest calculated reactions found for NCc1ccc(Cl)cc1, by partner (electronic energies, gas phase; relative to separate molecules; ±0.8 kcal/mol)

| partner | products | barrier (kcal/mol) | reaction energy (kcal/mol) |
|---|---|---|---|
| borane | [BH3-][NH2+]Cc1ccc(Cl)cc1 | 2.1 | -36.5 |
| phosphaethene | NCC1=C[C@H]2CP[C@@H]1C=C2Cl | 18.3 | -9.8 |
| nitrone | CN1C[C@H]2C(Cl)=CC=C(CN)[C@H]2O1 | 23.7 | -1.8 |
| formonitrile oxide | NCC1=C[C@H]2ON=C[C@@]2(Cl)C=C1 | 25.3 | -12.2 |